Calculated reaction energies (gas phase, no zero-point energy; products apart; ±0.6 kcal/mol)

C[S:1][S:2]/C=C(F)/C=[CH:3]/F>>C[S:1][CH:3](F)/C=C(/F)C=[S:2]
broken S1-S2; formed S1-C3
ΔE 7.0 kcal/mol

F/C=C/[C:4](F)=C/[S:3][S:2][CH3:1]>>F/C=C/[CH:4](F)C=[S:3].[CH2:1]=[S:2]
broken C1-H5, S2-S3; formed C4-H5
ΔE 38.2 kcal/mol